Calculated reactions, lowest barriers found (gas phase, electronic energies; relative to the pair in contact; products in contact; machine-learned potential, ±3 kJ/mol)

reaction, reaction energy, barrier (kJ/mol)
C=C/C=C/CC.[N-]=[N+]=[N-]>>C=C[C@H]1[N-]N=N[C@@H]1CC,12,114
C=C/C=C/CC.[N-]=[N+]=[N-]>>CC/C=C/C1C[N-]N=N1,26,119
C=C/C=C/CC.[N-]=[N+]=[N-]>>CC/C=C/C1CN=N[N-]1,26,127
C=C/C=C/CC.[N-]=[N+]=[N-]>>C=C/C=C/CN=[N+]=[N-].[CH3-],312,357